Calculated relative energies of isomers, kJ/mol (electronic energies, gas phase; best shapes found; ±3 kJ/mol)

O=C=C=C1CC(=O)CC1=O  0
O=C1C#CC(=O)CC(=O)C1  81
O=C=C=C1C(=O)C=C1CO  132
O=C=C=C1C(=O)CC12CO2  201

C/C=C1\NCCC1(C)C(C)=N  0
C=C(N)C1(C)CCN/C1=C\C  18
C=N/C(=C\C)C(C)(C)C(C)=N  72
CC(=N)[C@]1(C)CCN2[C@@H]1[C@H]2C  75
CCC1=[NH+][CH-]CC1(C)C(C)=N  143